Reactions found by calculation (gas phase, no zero-point energy; reactants and products apart; closed-shell steps only)

C1N=C([PH2:1])C(=[S:2])S1 → C1[N-]C(=[PH:1])C([SH:2])=[S+]1 ([1,4] hydrogen shift): broken P1–H3; formed S2–H3; activation energy 155 ± 9 kJ/mol   energy change +149 ± 9 kJ/mol

S=C1SC[N:2]=C1[PH2:1] → S=C1SC[NH:2]C1=[PH:1] ([1,3] hydrogen shift): broken P1–H3; formed N2–H3; activation energy 210 ± 2 kJ/mol   energy change +23 ± 2 kJ/mol

PC1=[N:1][CH2:2]SC1=S → Pc1c([S-])s[cH:2][nH+:1]1 ([1,2] hydrogen shift): broken C2–H3; formed N1–H3; activation energy 225 ± 2 kJ/mol   energy change +20 ± 2 kJ/mol

PC1=N[CH2:1]SC1=[S:2] → Pc1n[cH:1]sc1[SH:2] ([1,5] hydrogen shift): broken C1–H3; formed S2–H3; activation energy 331 ± 2 kJ/mol   energy change -20 ± 2 kJ/mol

O=[C:2]=[CH:1]O.[PH3:3] → O=[CH:2][CH:1](O)[PH2:3] (addition): broken P3–H4; formed C1–P3, C2–H4; activation energy 113 ± 2 kJ/mol   energy change -160 ± 2 kJ/mol

O=[C:2]=[CH:1]O.[PH3:3] → O=[C:2]([CH2:1]O)[PH2:3] (addition): broken P3–H4; formed C1–H4, C2–P3; activation energy 173 ± 2 kJ/mol   energy change -169 ± 2 kJ/mol

O=C=C[OH:1].[PH3:2] → O=C=C[O:1][PH2:2].[H:3][H:4] (exchange): broken O1–H3, P2–H4; formed O1–P2, H3–H4; activation energy 275 ± 2 kJ/mol   energy change +22 ± 2 kJ/mol

C=[C:4]([OH:3])[C:5]#N.NOCO[CH:1]=[O:2] → C=[C:4]=[O:3].N#[C:5][CH:1](OCON)[OH:2] (exchange): broken O3–H6, C4–C5; formed C1–C5, O2–H6; activation energy 259 ± 3 kJ/mol   energy change +77 ± 3 kJ/mol

COC(=O)/[CH:1]=[CH:2]/N(C)C.[O+](=[O:3])[O-:4] → COC(=O)[C@H:1]1[C@H:2](N(C)C)[O:4]O[O:3]1 ([3+2] cycloaddition): formed C1–O3, C2–O4; activation energy -5 ± 4 kJ/mol   energy change -192 ± 4 kJ/mol

CN(C)/C=C/C(=O)O[CH3:1].[O+](=[O:2])[O-:3] → CN(C)/C=C/C(=O)O[CH2:1][O:2]O[OH:3] (addition): broken C1–H4; formed C1–O2, H4–O3; activation energy 106 ± 9 kJ/mol   energy change -215 ± 4 kJ/mol

CC(=O)C=[C:1]=[O:2].[PH3:3] → CC(=O)/C=[C:1](\[OH:2])[PH2:3] (addition): broken P3–H4; formed C1–P3, O2–H4; activation energy 158 ± 2 kJ/mol   energy change -93 ± 2 kJ/mol

CC(=O)[CH:1]=[C:2]=O.[PH3:3] → CC(=O)[CH:1]([CH:2]=O)[PH2:3] (addition): broken P3–H4; formed C1–P3, C2–H4; activation energy 186 ± 2 kJ/mol   energy change -77 ± 2 kJ/mol

C[C:1](C=C=O)=[O:2].[PH3:3] → C[C:1](C=C=O)([OH:2])[PH2:3] (addition): broken P3–H4; formed C1–P3, O2–H4; activation energy 202 ± 2 kJ/mol   energy change -8 ± 2 kJ/mol

CC(=O)[CH:1]=[C:2]=O.[PH3:3] → CC(=O)[CH2:1][C:2](=O)[PH2:3] (addition): broken P3–H4; formed C1–H4, C2–P3; activation energy 220 ± 2 kJ/mol   energy change -84 ± 2 kJ/mol

CC(C=[C:1]=O)=[O:2].[PH3:3] → C/C(=C\[C:1](=O)[PH2:3])[OH:2] (addition): broken P3–H4; formed C1–P3, O2–H4; activation energy 227 ± 9 kJ/mol   energy change -59 ± 2 kJ/mol

CN(C)/[CH:2]=[CH:1]/CO.[OH2:3] → CN(C)[CH:2]([CH2:1]CO)[OH:3] (addition): broken O3–H4; formed C1–H4, C2–O3; activation energy 163 ± 2 kJ/mol   energy change -55 ± 2 kJ/mol

CN(C)/[CH:2]=[CH:1]/CO.[OH2:3] → CN(C)[CH2:2][CH:1](CO)[OH:3] (addition): broken O3–H4; formed C1–O3, C2–H4; activation energy 286 ± 2 kJ/mol   energy change -49 ± 2 kJ/mol